Easiest reactions found, calculated (gas phase, electronic energies; reactants and products apart; closed-shell steps only)

Reactant: F[C@]1(Cl)C=C[C@@H](Cl)C1
Product: FC1=C[C@@H](Cl)[C@@H](Cl)C1
Reaction energy: 3.1 ± 0.6 kcal/mol
Barrier: 51.0 ± 0.6 kcal/mol

Reactant: F[C@]1(Cl)C=C[C@@H](Cl)C1
Product: Cl.FC1=CC(Cl)C=C1
Reaction energy: 20.2 ± 0.6 kcal/mol
Barrier: 51.1 ± 0.6 kcal/mol

Reactant: F[C@]1(Cl)C=C[C@@H](Cl)C1
Product: F[C@@]12C[C@H](Cl)[C@@H]1[C@@H]2Cl
Reaction energy: 34.7 ± 0.6 kcal/mol
Barrier: 56.2 ± 0.6 kcal/mol

Reactant: F[C@]1(Cl)C=C[C@@H](Cl)C1
Product: Cl.FC1(Cl)C=CC=C1
Reaction energy: 21.9 ± 0.6 kcal/mol
Barrier: 56.9 ± 0.6 kcal/mol

Reactant: F[C@]1(Cl)C=C[C@@H](Cl)C1
Product: ClC1=CC=C(Cl)C1.F
Reaction energy: 11.6 ± 0.6 kcal/mol
Barrier: 58.8 ± 0.6 kcal/mol

Reactant: F[C@]1(Cl)C=C[C@@H](Cl)C1
Product: F[C@H]1C=C(Cl)C[C@@H]1Cl
Reaction energy: 1.1 ± 0.6 kcal/mol
Barrier: 60.7 ± 0.6 kcal/mol

Reactant: F[C@]1(Cl)C=C[C@@H](Cl)C1
Product: ClC1=CC(Cl)C=C1.F
Reaction energy: 14.6 ± 0.6 kcal/mol
Barrier: 60.9 ± 0.6 kcal/mol

Reactant: CCC(=O)C(C)=C=C=NC
Product: C=[N+]=C=C/C(C)=C(/[O-])CC
Reaction energy: 8.8 ± 0.7 kcal/mol
Barrier: 55.6 ± 0.8 kcal/mol

Reactant: CCC(=O)C(C)=C=C=NC
Product: C/C=C(\O)C(C)=C=C=NC
Reaction energy: 11.0 ± 0.7 kcal/mol
Barrier: 75.2 ± 0.7 kcal/mol

Reactant: C=C1NCON1.CO/C=C(/C)Cl
Product: CO[C@H](CC1=NOCN1)[C@@H](C)Cl
Reaction energy: -42.2 ± 0.8 kcal/mol
Barrier: 26.6 ± 0.8 kcal/mol

Reactant: C=C1CC(O)C=CCO1
Product: C=C[C@H]1CC(=O)C[C@@H]1O
Reaction energy: -19.5 ± 0.4 kcal/mol
Barrier: 36.8 ± 0.4 kcal/mol

Reactant: C=C1CC(O)C=CCO1
Product: C=C(C)OC/C=C\C=O
Reaction energy: 4.1 ± 0.4 kcal/mol
Barrier: 37.5 ± 0.4 kcal/mol

Reactant: C=C1CC(O)C=CCO1
Product: C=C[C@H]1CC(=O)C[C@H]1O
Reaction energy: -20.1 ± 0.4 kcal/mol
Barrier: 38.0 ± 0.4 kcal/mol

Reactant: C=C1CC(O)C=CCO1
Product: C=C1CC(/C=C/O)CO1
Reaction energy: -2.8 ± 0.4 kcal/mol
Barrier: 43.8 ± 0.4 kcal/mol

Reactant: C=C1CC(O)C=CCO1
Product: C=C1CC=CC=CO1.O
Reaction energy: 5.9 ± 0.4 kcal/mol
Barrier: 72.3 ± 0.4 kcal/mol

Reactant: C=C1CC(O)C=CCO1
Product: C[C@]12C[C@@]1(O)C=CCO2
Reaction energy: 6.9 ± 0.4 kcal/mol
Barrier: 72.7 ± 2.1 kcal/mol

Reactant: N#CC(=O)C(=O)CN
Product: C=N.N#CC(O)=C=O
Reaction energy: 41.7 ± 0.6 kcal/mol
Barrier: 49.6 ± 0.6 kcal/mol

Reactant: N#CC(=O)C(=O)CN
Product: N=C1NCC(=O)C1=O
Reaction energy: -9.1 ± 0.6 kcal/mol
Barrier: 65.2 ± 0.6 kcal/mol

Reactant: N#CC(=O)C(=O)CN
Product: N#CC(=O)/C(O)=C\N
Reaction energy: -6.5 ± 0.6 kcal/mol
Barrier: 69.3 ± 0.6 kcal/mol

Reactant: N#CC(=O)C(=O)CN
Product: N=C=C=O.NC=C=O
Reaction energy: 68.6 ± 0.6 kcal/mol
Barrier: 77.5 ± 0.6 kcal/mol

Reactant: N#CC(=O)C(=O)CN
Product: N#CC(=O)CN.[C-]#[O+]
Reaction energy: -2.9 ± 0.6 kcal/mol
Barrier: 85.8 ± 0.6 kcal/mol

Reactant: S=C1C(Br)=NN2CN12
Product: [S-]C1=NCN=[N+]=C1Br
Reaction energy: 16.9 ± 2.2 kcal/mol
Barrier: 18.5 ± 2.1 kcal/mol

Reactant: S=C1C(Br)=NN2CN12
Product: C=N/C([S-])=C(/Br)[N+]#N
Reaction energy: -17.1 ± 0.6 kcal/mol
Barrier: 19.0 ± 0.6 kcal/mol

Reactant: S=C1C(Br)=NN2CN12
Product: S=C1N2CN=NC12Br
Reaction energy: -4.2 ± 0.6 kcal/mol
Barrier: 19.1 ± 2.1 kcal/mol

Reactant: S=C1C(Br)=NN2CN12
Product: C=N/N=C(/Br)C1=NS1
Reaction energy: 11.6 ± 0.6 kcal/mol
Barrier: 27.1 ± 0.6 kcal/mol

Reactant: S=C1C(Br)=NN2CN12
Product: S=C1N=CN=NC1Br
Reaction energy: -19.6 ± 0.6 kcal/mol
Barrier: 42.7 ± 2.1 kcal/mol

Reactant: C=NC1SC1=O.[SiH3]C/N=C/Br
Product: C=NC(C=O)S[SiH2]C/N=C/Br
Reaction energy: -41.3 ± 0.8 kcal/mol
Barrier: 28.1 ± 0.8 kcal/mol

Reactant: C=NC1SC1=O.[SiH3]C/N=C/Br
Product: O=C1S/C1=N/CN(C[SiH3])CBr
Reaction energy: -14.1 ± 0.8 kcal/mol
Barrier: 40.6 ± 0.8 kcal/mol

Reactant: CO/[NH+]=C1/[BH-]2CC21
Product: C=O.N=C1BCC1
Reaction energy: -11.6 ± 0.5 kcal/mol
Barrier: 39.3 ± 0.5 kcal/mol